Calculated relative energies of isomers, kJ/mol (gas phase, no zero-point energy; best shapes found)

CC[C+]1CCCCC1 < CCC1C[CH+]CCC1 < C=CCCCC[CH+]C
0, 62 ± 1, 145 ± 1

---

CC#CC(=O)CCS < CC1=C=C(O)CCS1 < CC#CC1(O)CCS1 < CC=C=C(O)CC=S < C=C=C=C(O)CCS
0, 26 ± 2, 45 ± 2, 56 ± 2, 82 ± 2

---

C[C@]1(N)NC[C@H]2OCN[C@H]21 < C[C@]1(N)NC=C[C@H]1NCO < C=N[C@@H]1[C@H](O)CN[C@]1(C)N < CC(=N)[C@@H]1NCO[C@@H]1CN
0, 34 ± 3, 39 ± 3, 43 ± 3

---

C/C(C#N)=C/C(N)=O < C[C@H](C#N)[C@@H]1NC1=O < C[C@H](C#N)[C@@H]1N=C1O
0, 156 ± 2, 185 ± 2

---

C=C(O)C(=O)SCC < CCOC(=S)C(C)=O < C=C(O)C(=S)OCC < C[C@H]1OC(=S)[C@]1(C)O
0, 33 ± 2, 41 ± 2, 52 ± 2

---

[CH+]1CC[C@H]2CCC[C@@H]1C2 < C1CC[C+](C2CC2)CC1 < [CH+]1CCCC(C2CC2)C1
0, 2 ± 2, 117 ± 2

---

CCC(=P)C(C)C ≈ CCC(P)=C(C)C < CC(C)C1(P)CC1
0, 0, 28 ± 2

---

[NH+]#CCC1C=CCCC1 < N#CC[C+]1CCCCC1 < N#CCC1C[CH+]CCC1 < N#CC1[CH+]CCCCC1 < N#CCC1[CH+]CCCC1
0, 65 ± 3, 69 ± 3, 99 ± 3, 108 ± 3

---

C=C(C)C/C([O-])=C/C(C)=O < C=C(C)/C=C(/[O-])CC(C)=O < C=C([CH2-])CC(=O)CC(C)=O < CC(=O)C1C[C-](C)CC1=O < C=[C-]CC(=O)C(C)C(C)=O
0, 51 ± 2, 147 ± 2, 160 ± 2, 223 ± 2

---

C=C(C#CBr)SN=O < O=NC1(C#CBr)CS1 < O=NCC(=S)C#CBr
0, 17 ± 2, 20 ± 2